[1,2] hydrogen shift, calculated (gas phase, electronic energies; closed-shell steps only)

(reaction energy, barrier; kcal/mol)
- CNC#CNN → C/N=C\[C]NN: 4.4 ± 0.4, 68.4 ± 0.4
- CNC#CNN → CN[C]/C=N\N: -6.3 ± 0.4, 60.2 ± 0.5
- O=CC1C=NNC1 → O=CC1[C]NNC1: 34.9 ± 0.5, 75.8 ± 0.5
- NNC1=C([O-])[NH2+]N=C1 → N/[NH+]=C1\C=NNC1[O-]: 17.2 ± 0.6, 37.7 ± 0.6
- C=C1N=C(C)[SiH2]N1 → C=C1[N-]C(C)[SiH]=[NH+]1: 51.7 ± 2.1, 64.9 ± 0.5
- O=CC1C=NNC1 → [O-]/C=C1\CN=[NH+]C1: 50.3 ± 2.1, 65.3 ± 2.1
- OC#CCCS → O[C]/C=C\CS: 22.9 ± 0.4, 74.7 ± 0.5
- CC(C(=O)[O-])c1cccs1 → CC(C(=O)[O-])C1=CC[C]S1: 53.6 ± 0.7, 65.9 ± 0.7
- C/C=N/NC=O → C/C=[NH+]/N=C\[O-]: 11.9 ± 0.4, 67.1 ± 0.4
- C=C1C=CNC=C1N → C=C1C=C[N-]CC1=[NH2+]: 39.7 ± 2.1, 62.2 ± 0.6